Calculated barriers (electronic energies, gas phase; closed-shell steps only; machine-learned potential)

{
  "reactant": "C[Si](C)(C)CC(=O)C(=O)CC(F)(F)F",
  "reactions_kcal_mol": [
    {
      "product": "C[Si](C)(C)/C=C(\\O)C(=O)CC(F)(F)F",
      "barrier": 66.0,
      "error": 1.0,
      "type": "[1,3] hydrogen shift"
    },
    {
      "product": "C[Si](C)(C)CC(=O)C(=O)C=C(F)F.F",
      "barrier": 69.9,
      "error": 1.0,
      "type": "loss of hydrogen fluoride"
    },
    {
      "product": "C[Si](C)(C)CC(=O)/C(O)=C/C(F)(F)F",
      "barrier": 70.7,
      "error": 1.0,
      "type": "[1,3] hydrogen shift"
    },
    {
      "product": "C.C[Si](C)=CC(=O)C(=O)CC(F)(F)F",
      "barrier": 75.2,
      "error": 1.0,
      "type": "loss of methane"
    }
  ]
}

{
  "reactant": "CC(=O)C(=O)Cc1ccncc1",
  "reactions_kcal_mol": [
    {
      "product": "CC1(O)O/C1=C/c1ccncc1",
      "barrier": 52.2,
      "error": 0.8
    },
    {
      "product": "C=C(O)C(=O)Cc1ccncc1",
      "barrier": 72.4,
      "error": 0.8,
      "type": "[1,3] hydrogen shift"
    },
    {
      "product": "C[C@@]12O[C@H]3C=N[C@@H]1C=C3CC2=O",
      "barrier": 80.0,
      "error": 0.9
    },
    {
      "product": "CC(=O)C(=O)/C=C1/C=CN=CC1",
      "barrier": 90.3,
      "error": 0.8,
      "type": "hydrogen shift"
    }
  ]
}

{
  "reactant": "C=CCC(=O)C(=O)CCO",
  "reactions_kcal_mol": [
    {
      "product": "C=CCC1(O)OCCC1=O",
      "barrier": 39.8,
      "error": 0.4
    },
    {
      "product": "C=C/C=C1/OC1(O)CCO",
      "barrier": 48.3,
      "error": 0.4
    },
    {
      "product": "C=CCC(=O)C(=O)C=C.O",
      "barrier": 54.5,
      "error": 0.4,
      "type": "loss of water"
    },
    {
      "product": "C=CC(C=O)C(=O)CCO",
      "barrier": 58.9,
      "error": 0.4
    },
    {
      "product": "O=C1CCCO/C1=C\\CO",
      "barrier": 61.0,
      "error": 0.4
    },
    {
      "product": "C=CCC(=O)C(C)=O.C=O",
      "barrier": 92.4,
      "error": 0.4,
      "type": "loss of formaldehyde"
    }
  ]
}

{
  "reactant": "CC(=O)CC(=O)C(=O)CCCl",
  "reactions_kcal_mol": [
    {
      "product": "CC1=CC(=O)C(O)(CCCl)O1",
      "barrier": 42.0,
      "error": 0.8
    },
    {
      "product": "CC1(O)CC(=O)/C(=C/CCl)O1",
      "barrier": 46.8,
      "error": 0.8
    },
    {
      "product": "C/C(O)=C/C(=O)C(=O)CCCl",
      "barrier": 58.2,
      "error": 0.8,
      "type": "[1,3] hydrogen shift"
    },
    {
      "product": "C=C(O)C(=O)CCCl.C=C=O",
      "barrier": 58.4,
      "error": 0.8,
      "type": "loss of ketene"
    },
    {
      "product": "CC(=O)CC(=O)/C(O)=C/CCl",
      "barrier": 74.2,
      "error": 0.8,
      "type": "[1,3] hydrogen shift"
    },
    {
      "product": "CC(=O)CC(=O)C(C=O)CCl",
      "barrier": 74.9,
      "error": 0.8
    }
  ]
}

{
  "reactant": "CC(=O)C(=O)CO",
  "reactions_kcal_mol": [
    {
      "product": "C/C(O)=C(\\O)C=O",
      "barrier": 51.5,
      "error": 0.3
    },
    {
      "product": "CC1(O)OCC1=O",
      "barrier": 53.2,
      "error": 0.3
    },
    {
      "product": "C=O.CC(O)=C=O",
      "barrier": 58.2,
      "error": 0.4,
      "type": "loss of formaldehyde"
    },
    {
      "product": "CC(=O)C1(O)CO1",
      "barrier": 59.7,
      "error": 0.3
    },
    {
      "product": "CC(=O)/C(O)=C\\O",
      "barrier": 70.9,
      "error": 0.3,
      "type": "[1,3] hydrogen shift"
    },
    {
      "product": "C=O.CC=O.[C-]#[O+]",
      "barrier": 71.0,
      "error": 0.4
    },
    {
      "product": "C=C(O)C(=O)CO",
      "barrier": 71.5,
      "error": 0.3,
      "type": "[1,3] hydrogen shift"
    },
    {
      "product": "C.O=C1COC1=O",
      "barrier": 84.2,
      "error": 0.3,
      "type": "loss of methane"
    }
  ]
}

{
  "reactant": "NC(=O)CC(=O)C(=O)CCC(=O)O",
  "reactions_kcal_mol": [
    {
      "product": "N=C(O)CC(=O)C(=O)CCC(=O)O",
      "barrier": 47.1,
      "error": 0.9,
      "type": "[1,3] hydrogen shift"
    },
    {
      "product": "NC(=O)CC(=O)C1(O)CCC(=O)O1",
      "barrier": 48.5,
      "error": 0.9
    },
    {
      "product": "N=C1CC(=O)C(O)(CCC(=O)O)O1",
      "barrier": 54.0,
      "error": 0.9
    },
    {
      "product": "NC(=O)/C=C(/O)C(=O)CCC(=O)O",
      "barrier": 66.6,
      "error": 0.9,
      "type": "[1,3] hydrogen shift"
    }
  ]
}